Addition: 15 computed examples (gas phase, electronic energies; relative to separate molecules; closed-shell steps only)

(barrier, reaction energy; kJ/mol)
- C#[N+][O-].N=CCc1ccncc1 → N=CCc1cc[n+](/C=N\[O-])cc1: 79 ± 4, +3 ± 4
- C=CC=C.N=CCC1CO1 → C=C=CC[C@H](N)C[C@@H]1CO1: 173 ± 3, -27 ± 3
- C=CC=C.CC=N → C/C=C\CC(C)=N: 176 ± 9, -106 ± 2
- C=P.CC(=N)CO → CC(=N)COCP: 176 ± 2, -44 ± 2
- CN(C)CC=N.c1cc[nH]c1 → CN(C)/C=C/NC1CC=CN1: 205 ± 3, +10 ± 3
- C=CC=C.CC(=N)CO → C=CC(C)OCC(C)=N: 226 ± 3, -54 ± 3
- CC(=N)CC#N.Nc1ccccc1 → C=C(CC#N)NC1C=CC=C(N)C1: 229 ± 4, +74 ± 4
- CC(=N)Br.Nc1ccccc1 → C=C(Br)NC1C=CC=C(N)C1: 234 ± 3, +94 ± 3
- BO.CC=N → [BH3-][OH+]C(C)=N: 252 ± 2, +100 ± 2
- N=CCC(=O)O.Nc1ccccc1 → N=C/C=C(\O)OC1C=CC(N)=CC1: 256 ± 4, +167 ± 4
- N=CCCC(=O)O.Oc1ccccc1 → O=C(O)C/C=C\NC1C=CC=C(O)C1: 256 ± 4, +69 ± 4
- CC(=N)C(N)=O.c1c[nH]cn1 → C/C(=N/C1N=CCN1)C(N)=O: 273 ± 3, +39 ± 3
- N=CCc1ccc(Cl)cc1.NO → N=CCC1=CC=C(Cl)C(NO)C1: 280 ± 4, +58 ± 4
- CC(=N)CC#N.c1cc[nH]c1 → CC(=N)C/C=N/C1C=CN=C1: 289 ± 3, +85 ± 3
- C#N.N=CCN → N=CC(=N)CN: 389 ± 2, -51 ± 2